Computed reactions, easiest found (electronic energies, gas phase; relative to separate molecules; products apart, ions in contact; closed-shell steps only; machine-learned potential)

Start: C=C(C)OC(N)Br
1. C=C(C)OC=[NH2+].[Br-]; barrier 13.7 ± 0.5 kcal/mol   reaction energy 7.1 ± 0.6 kcal/mol
2. CC(C)=O.N=CBr; barrier 41.1 ± 0.5 kcal/mol   reaction energy 4.2 ± 0.5 kcal/mol
3. C[C@]1(Br)C[C@H](N)O1; barrier 46.0 ± 0.6 kcal/mol   reaction energy -2.9 ± 0.5 kcal/mol
4. C=C(C)O.N=CBr; barrier 56.3 ± 0.5 kcal/mol   reaction energy 15.2 ± 0.5 kcal/mol
5. C=C(C)N.O=CBr; barrier 60.2 ± 0.5 kcal/mol   reaction energy 7.7 ± 0.5 kcal/mol

Start: C=C1O[C@H](Cl)OC[C@@H]1F
1. C=C1C=COC(Cl)O1.F; barrier 64.8 ± 0.6 kcal/mol   reaction energy 4.5 ± 0.6 kcal/mol
2. FCC1=CCOC(Cl)O1; barrier 68.1 ± 0.7 kcal/mol   reaction energy -1.9 ± 0.6 kcal/mol
3. O=C1C[C@H](Cl)OC[C@@H]1F; barrier 72.4 ± 0.6 kcal/mol   reaction energy -13.9 ± 0.6 kcal/mol
4. O=C1CCC1F.O=CCl; barrier 76.8 ± 0.7 kcal/mol   reaction energy 10.6 ± 0.6 kcal/mol
5. C=C(F)C(=C)OC(O)Cl; barrier 86.3 ± 0.6 kcal/mol   reaction energy 6.7 ± 0.6 kcal/mol
6. C#C[C@@H](F)CO[C@H](O)Cl; barrier 87.9 ± 0.6 kcal/mol   reaction energy 27.0 ± 0.6 kcal/mol
7. C=C=C(F)COC(O)Cl; barrier 94.1 ± 0.6 kcal/mol   reaction energy 26.6 ± 0.6 kcal/mol
8. C=CC(F)COC(=O)Cl; barrier 94.8 ± 0.7 kcal/mol   reaction energy -11.5 ± 0.6 kcal/mol

Start: CCCC(=C=N)C(C)=O
1. CCC/C(C#N)=C(\C)O; barrier 29.0 ± 0.6 kcal/mol   reaction energy -15.4 ± 0.6 kcal/mol
2. CCCC1(C(C)=O)C=N1; barrier 65.5 ± 0.7 kcal/mol   reaction energy 20.2 ± 0.6 kcal/mol
3. C=C(O)C(=C=N)CCC; barrier 67.4 ± 0.6 kcal/mol   reaction energy 15.3 ± 0.6 kcal/mol

Start: CNBr.COC1=C(Cl)N1
1. CNC1(OC)[NH+]=C1Cl.[Br-]; barrier 9.0 ± 0.6 kcal/mol   reaction energy -21.2 ± 2.3 kcal/mol

Start: COCc1ccc(NC(C)=O)cc1
1. C=C=O.COCc1ccc(N)cc1; barrier 77.5 ± 0.9 kcal/mol   reaction energy 38.3 ± 0.9 kcal/mol
2. COCC1=CC/C(=N/C(C)=O)C=C1; barrier 82.6 ± 0.9 kcal/mol   reaction energy 33.3 ± 0.9 kcal/mol
3. C.COCc1ccc(N=C=O)cc1; barrier 84.0 ± 0.9 kcal/mol   reaction energy 14.7 ± 0.9 kcal/mol

Start: CC#Cc1ccc(CCO)cc1
1. C=C1C=CC(C#CC)=CC1.C=O; barrier 62.7 ± 0.5 kcal/mol   reaction energy 51.6 ± 0.5 kcal/mol
2. C=Cc1ccc(C#CC)cc1.O; barrier 69.3 ± 0.5 kcal/mol   reaction energy 10.8 ± 0.5 kcal/mol
3. CC#CC1=CC=C2CCOC2C1; barrier 85.5 ± 0.6 kcal/mol   reaction energy 24.7 ± 0.5 kcal/mol
4. CC#CC1=C[C@H]2OCC[C@@H]2C=C1; barrier 89.7 ± 0.6 kcal/mol   reaction energy 31.7 ± 0.5 kcal/mol
5. C=O.CC#Cc1ccc(C)cc1; barrier 92.6 ± 0.5 kcal/mol   reaction energy 19.4 ± 0.5 kcal/mol

Start: COOc1ccc(C(F)(F)F)cc1
1. C=O.O=C1C=CC(C(F)(F)F)=CC1; barrier 23.0 ± 0.9 kcal/mol   reaction energy -27.8 ± 0.9 kcal/mol

Start: CS(=O)c1ccc([N+](=O)[O-])cc1
1. CS(=O)c1ccc(ON=O)cc1; barrier 64.3 ± 0.8 kcal/mol   reaction energy 0.9 ± 0.8 kcal/mol
2. CS(=O)C1=CC2O[N+]([O-])=C2C=C1; barrier 65.9 ± 0.9 kcal/mol   reaction energy 55.2 ± 0.9 kcal/mol

Start: CC(=O)c1ccc(CCO)cc1
1. C=C1C=CC(C(C)=O)=CC1.C=O; barrier 61.5 ± 0.5 kcal/mol   reaction energy 50.6 ± 0.5 kcal/mol
2. CC(=O)[C@@H]1C=C[C@@]2(C=C1)C[C@H]2O; barrier 89.3 ± 0.5 kcal/mol   reaction energy 44.1 ± 0.5 kcal/mol
3. C=O.CC(=O)c1ccc(C)cc1; barrier 92.6 ± 0.5 kcal/mol   reaction energy 19.1 ± 0.5 kcal/mol

Start: C#Cc1ccc(NC(C)=O)cc1
1. C#Cc1ccc(/N=C(\C)O)cc1; barrier 43.1 ± 0.8 kcal/mol   reaction energy 10.1 ± 0.8 kcal/mol
2. C#CC1=CC/C(=N\C(C)=O)C=C1; barrier 83.6 ± 0.8 kcal/mol   reaction energy 33.2 ± 0.8 kcal/mol
3. C.C#Cc1ccc(N=C=O)cc1; barrier 83.9 ± 0.8 kcal/mol   reaction energy 16.4 ± 0.8 kcal/mol

Start: C=CCc1ccc(C(C)=O)cc1
1. CC(=O)[C@@]12C=C[C@]3(C=C1)C[C@H]3C2; barrier 70.9 ± 0.5 kcal/mol   reaction energy 65.9 ± 0.6 kcal/mol
2. C/C=C/c1ccc(C(C)=O)cc1; barrier 77.5 ± 0.5 kcal/mol   reaction energy -4.7 ± 0.5 kcal/mol
3. CC(=O)C1=C[C@H]2C3=C[C@@H]1C[C@@H]2C3; barrier 81.8 ± 0.5 kcal/mol   reaction energy 60.7 ± 0.5 kcal/mol

Start: O=[N+]([O-])Oc1ccc(C(F)(F)F)cc1
1. O=NOC1C=C(C(F)(F)F)C=CC1=O; barrier 34.6 ± 2.2 kcal/mol   reaction energy -7.1 ± 1.0 kcal/mol